Loss of hydrogen sulfide, calculated barrier and reaction energy (gas phase, electronic energies; products apart; closed-shell steps only; from a machine-learned potential)

barrier, reaction energy in kcal/mol
CON(S)CC1CC1>>CO/N=C/C1CC1.S  58.5 ± 2.1  -1.5 ± 0.6
C/C=C/C1(S)CC1>>C=CC=C1CC1.S  75.1 ± 0.5  29.7 ± 0.5
C/C(=C/CS)C(C)C>>C=CC(=C)C(C)C.S  66.1 ± 0.7  18.9 ± 0.6
NC(F)(S)C(=O)O>>N=C(F)C(=O)O.S  52.8 ± 0.5  15.1 ± 0.5
NN(S)C#CO>>NN=C=C=O.S  41.4 ± 2.1  -22.8 ± 0.4
N[C@H](O)[C@@](F)([SiH3])C[C@@H](N)S>>N=CC[C@](F)([SiH3])[C@H](N)O.S  45.0 ± 0.7  18.1 ± 0.7
CC(=O)ONC(C)S>>C/C=N\OC(C)=O.S  50.4 ± 0.6  12.9 ± 0.6
CCC(N)=C=C(C)S>>CC#CC(=N)CC.S  36.4 ± 0.6  14.9 ± 0.6
CNC(S)[SiH2]S>>CN/C=[SiH]/S.S  54.1 ± 0.4  34.5 ± 0.4
C=C(N)C(C)(O)S>>C=C(N)C(C)=O.S  41.6 ± 0.5  5.0 ± 0.5